Calculated reaction energies (gas phase, no zero-point energy; reactants and products apart; ±0.8 kcal/mol)

C#CPCOC.NC(=S)c1ccno1
  C=C(PCOC)SC(=N)c1ccno1   reaction energy -18.9 kcal/mol
  COCPC1=CN2C=CC1(C(N)=S)O2   reaction energy 6.5 kcal/mol

N/C=C/ON.O=CC1(F)NS1
  N=C[C@H](ON)[C@@H](O)[C@@]1(F)NS1   reaction energy -23.9 kcal/mol
  N=C[C@H](ON)OC[C@@]1(F)NS1   reaction energy -15.8 kcal/mol
  FC1NS1.N/C=C/ONC=O   reaction energy -7.9 kcal/mol